Calculated reactions, lowest barriers found (electronic energies, gas phase; products apart; ±0.6 kcal/mol)

OC1=CCC=C1S

| product | barrier (kcal/mol) | reaction energy (kcal/mol) | kind |
|---|---|---|---|
| OC1=C(S)CC=C1 | 32.3 | 1.6 | [1,5] hydrogen shift |
| OC1=CCCC1=S | 49.4 | -10.7 |  |
| O=C1CCC=C1S | 64.6 | -15.0 | [1,3] hydrogen shift |

* * *

CC(C)CC(C)(Cl)Br

| product | barrier (kcal/mol) | reaction energy (kcal/mol) | kind |
|---|---|---|---|
| Br.C/C(Cl)=C\C(C)C | 47.2 | 16.8 | loss of hydrogen bromide |
| Br.C=C(Cl)CC(C)C | 48.4 | 17.2 | loss of hydrogen bromide |
| C=C(Br)CC(C)C.Cl | 53.4 | 17.9 | loss of hydrogen chloride |
| C/C(Br)=C\C(C)C.Cl | 54.6 | 15.4 | loss of hydrogen chloride |
| CC(C)CC(Cl)CBr | 66.9 | -1.3 |  |
| CC(C)C(C)(Cl)CBr | 69.4 | -3.0 |  |
| CC(C)C(C)(Br)CCl | 72.0 | -2.4 |  |